Computed activation energies (electronic energies, gas phase; relative to separate molecules; ±0.8 kcal/mol)

COC=[C:1]=[O:2].O[CH:5]1O[S:4]C1=[NH:3] → CO/C=[C:1](\[OH:2])[NH:3][C-]1[S+:4]2O[C:5]12O (two become one): broken C5–H6; formed C1–N3, O2–H6, S4–C5; Ea = 26.3 kcal/mol

CO[CH:1]=[C:2]=O.N=C1SOC1[OH:3] → CO[CH2:1][C:2](=O)[O:3]C1OSC1=N (addition): broken O3–H4; formed C1–H4, C2–O3; Ea = 31.5 kcal/mol